Easiest reactions found, calculated (gas phase, electronic energies; products apart; machine-learned potential)

Reactions of CCC(C)(N)C(O)(O)SC

| product | barrier (kcal/mol) | reaction energy (kcal/mol) |
|---|---|---|
| CCC(C)(N)C(=O)O.CS | 32.5 ± 0.7 | -2.4 ± 0.7 |
| CCC(C)(N)C(=O)SC.O | 41.4 ± 0.7 | -2.3 ± 0.7 |
| C=C(CC)C(O)(O)SC.N | 71.8 ± 0.7 | 18.8 ± 0.7 |
| C/C=C(\C)C(O)(O)SC.N | 74.5 ± 0.7 | 16.8 ± 0.7 |


Reactions of PC1=C(Cl)C2=CCC21

| product | barrier (kcal/mol) | reaction energy (kcal/mol) |
|---|---|---|
| C=CC1=CC(P)=C1Cl | 26.5 ± 0.7 | -11.9 ± 0.6 |
| PC1=CCC=C=C1Cl | 28.3 ± 0.6 | -24.2 ± 0.6 |
| P=C1C(Cl)=C2CCC12 | 35.6 ± 0.6 | -15.7 ± 0.6 |
| P[C@H]1C(Cl)=C2C=C[C@@H]21 | 40.3 ± 0.6 | 1.3 ± 0.6 |


Reactions of C[C@]1(Cl)N[C@H]2CN21

| product | barrier (kcal/mol) | reaction energy (kcal/mol) |
|---|---|---|
| CC1=NCC=N1.Cl | 19.9 ± 0.5 | -36.0 ± 0.5 |
| C/C(Cl)=N/CC=N | 40.5 ± 0.5 | -31.8 ± 0.5 |
| C1=NC1.CC(=N)Cl | 47.3 ± 0.6 | 11.8 ± 0.5 |
| CC1=NC(CCl)N1 | 48.5 ± 0.5 | -24.8 ± 0.5 |


Reactions of OCSC[SiH3]

| product | barrier (kcal/mol) | reaction energy (kcal/mol) |
|---|---|---|
| C1O[SiH2]CS1.[H][H] | 42.3 ± 0.3 | -11.8 ± 0.3 |
| C=O.[SiH3]CS | 53.1 ± 0.4 | 19.4 ± 0.4 |
| CSCO[SiH3] | 54.8 ± 0.3 | -20.0 ± 0.3 |
| CO.[SiH3]C=S | 66.5 ± 0.3 | 29.0 ± 0.4 |
| OSCC[SiH3] | 92.0 ± 0.4 | 8.1 ± 0.3 |


Reactions of CC(N)(Cl)C1(Cl)CCC1

| product | barrier (kcal/mol) | reaction energy (kcal/mol) |
|---|---|---|
| CC(=N)C1(Cl)CCC1.Cl | 26.0 ± 0.6 | 14.8 ± 0.6 |
| CC(N)(Cl)C1=CCC1.Cl | 58.0 ± 0.6 | 25.1 ± 0.6 |
| C=C.C=C(Cl)C(C)(N)Cl | 72.8 ± 2.1 | 25.4 ± 0.6 |
| C=C(Cl)C1(Cl)CCC1.N | 76.0 ± 0.6 | 22.5 ± 0.6 |
| C.N=C(Cl)C1(Cl)CCC1 | 89.2 ± 2.1 | 17.1 ± 0.6 |
| CC(=N)Cl.ClC1CCC1 | 102.3 ± 0.6 | 18.3 ± 0.6 |


Reactions of CN(O)C1=NCC1CNO

| product | barrier (kcal/mol) | reaction energy (kcal/mol) |
|---|---|---|
| C=N/C(=C/CNO)N(C)O | 38.0 ± 0.7 | 4.4 ± 0.7 |
| C=N/C(=C\CNO)N(C)O | 41.4 ± 0.7 | 5.9 ± 0.7 |
| C=NC1=NCC1CNO.O | 61.8 ± 0.7 | -19.1 ± 0.7 |
| CN(O)C1=NCC1C=N.O | 63.3 ± 0.7 | -25.6 ± 0.7 |